Lowest calculated barriers found (gas phase, no zero-point energy; products apart; closed-shell steps only)

C1=C2CCC(O2)[SiH2]1
  O=C1CC[C@@H]2[SiH2][C@H]12   activation energy 34.9 ± 2.1 kcal/mol, ΔE = -33.2 ± 0.5 kcal/mol  ([1,3] shift of a group)

---

C=C=C1COCP1F
  C=C1C#P(F)COC1   activation energy 58.6 ± 0.6 kcal/mol, ΔE = 45.0 ± 0.6 kcal/mol  ([1,2] shift of a group)
  C=CC(=C)P(F)C=O   activation energy 69.8 ± 0.6 kcal/mol, ΔE = -8.0 ± 0.6 kcal/mol
  C#CC1=PCOC1.F   activation energy 70.5 ± 0.6 kcal/mol, ΔE = 35.9 ± 0.6 kcal/mol  (loss of hydrogen fluoride)
  C#CC(=C)P(F)CO   activation energy 70.6 ± 0.6 kcal/mol, ΔE = 11.5 ± 0.6 kcal/mol
  C=C1C(=C)P1F.C=O   activation energy 71.6 ± 2.1 kcal/mol, ΔE = 34.1 ± 0.6 kcal/mol  (loss of formaldehyde)

---

CCOC(=O)C=S
  C=C.O=C(O)C=S   activation energy 52.3 ± 0.5 kcal/mol, ΔE = 17.5 ± 0.5 kcal/mol  (loss of ethylene)
  CC=O.O=C=CS   activation energy 55.3 ± 0.5 kcal/mol, ΔE = 24.5 ± 0.5 kcal/mol  (loss of acetaldehyde)
  CCOC(O)=C=S   activation energy 69.8 ± 2.1 kcal/mol, ΔE = 35.1 ± 0.5 kcal/mol  ([1,3] hydrogen shift)

---

Cc1o[nH]c(=O)c1NO
  CC1(O)ONC(=O)C1=N   activation energy 42.5 ± 0.7 kcal/mol, ΔE = -31.2 ± 0.6 kcal/mol  ([1,3] shift of a group)
  C=C1ONC(=O)C1=N.O   activation energy 47.9 ± 0.6 kcal/mol, ΔE = -9.4 ± 0.7 kcal/mol  (loss of water)

---

CC(C)(C)[O+]1CC1c1ccc(C#N)cc1
  CC(C)(C)/[O+]=C/Cc1ccc(C#N)cc1   activation energy 35.0 ± 1.1 kcal/mol, ΔE = -21.5 ± 1.1 kcal/mol

---

C[C@@H]1CON[C@H]1CN=O
  C=NO.CC1=CNOC1   activation energy 44.5 ± 0.6 kcal/mol, ΔE = 10.9 ± 0.6 kcal/mol
  C[C@@H]1CON[C@H]1/C=N/O   activation energy 61.4 ± 0.6 kcal/mol, ΔE = -15.2 ± 0.6 kcal/mol  ([1,3] hydrogen shift)
  C=C(C)C(CN=O)NO   activation energy 85.9 ± 0.6 kcal/mol, ΔE = 10.4 ± 0.6 kcal/mol

---

CO/C=C/CCOCN
  C=N.CO/C=C/CCO   activation energy 62.3 ± 0.6 kcal/mol, ΔE = 17.4 ± 0.6 kcal/mol
  C=C/C=C/OC.NCO   activation energy 72.9 ± 0.7 kcal/mol, ΔE = 11.2 ± 0.6 kcal/mol
  C=N.CO/C=C/CC=O.[H][H]   activation energy 76.5 ± 0.7 kcal/mol, ΔE = 43.0 ± 0.6 kcal/mol
  C=O.CO/C=C/CCN   activation energy 78.3 ± 0.7 kcal/mol, ΔE = 17.1 ± 0.6 kcal/mol  (loss of formaldehyde)
  NCOCCC1COC1   activation energy 82.5 ± 0.6 kcal/mol, ΔE = 4.9 ± 0.6 kcal/mol

---

CC(=O)CONC(=O)CO
  CC(=O)CONC1(O)CO1   activation energy 47.0 ± 0.7 kcal/mol, ΔE = 30.2 ± 0.7 kcal/mol
  CC(=O)C=O.N=C(O)CO   activation energy 47.4 ± 0.7 kcal/mol, ΔE = -17.7 ± 0.7 kcal/mol
  C/C(O)=C\ONC(=O)CO   activation energy 68.3 ± 0.7 kcal/mol, ΔE = 13.3 ± 0.7 kcal/mol  ([1,3] hydrogen shift)